[3,3] sigmatropic shift, calculated barrier and reaction energy (gas phase, no zero-point energy)

barrier, reaction energy in kJ/mol
NCC1C=C=CO/C1=N\O | C#C[C@H]1[C@H](CN)C(=O)N1O | 131 ± 3 | -89 ± 3
C=CSC(Cl)C(=C)C | C/C(=C\Cl)CCC=S | 100 ± 2 | -18 ± 2
C=C=NC(C=N)C(N)N | N#CCN/C=C\C(N)N | 133 ± 3 | -82 ± 3
C=C(C)[C@H](C)[C@H](N)N=S | C/C=C(\C)CS/N=C/N | 68 ± 9 | -102 ± 9
C=NCO/C=C/C(C)CO | C=NC[C@H](C=O)[C@H](C)CO | 127 ± 3 | -58 ± 3
C=CCC(C=N)(CC)N=O | C=CCO/N=C(/C=N)CC | 116 ± 3 | -55 ± 3
CC(=O)CCN(C#[NH+])[B-](F)(F)F | C=C(C)OC(=N)[N+](=C)[B-](F)(F)F | 174 ± 4 | 61 ± 4
CC#CC1CC(=S)C1 | C=C1CC=C=C(C)S1 | 153 ± 9 | 1 ± 2
CC#CC1CC1=C=CC | CC1=C=CCC#CC1C | 122 ± 2 | -1 ± 2
C=C=CC1CCNC=CO1 | C=C1C=CCCNC1C=O | 139 ± 3 | -121 ± 3
NCC1C=C=CO/C1=N\O | C#C[C@H]1[C@@H](CN)C(=O)N1O | 116 ± 3 | -79 ± 3
C=C[C@H]1CC(=O)[C@@H]1C | C/C=C1\CC=CCO1 | 179 ± 1 | 3 ± 1